C=CCN with 8 partners: lowest computed barriers found (gas phase, no zero-point energy; relative to separate molecules; closed-shell steps only; from a machine-learned potential)

barrier and reaction energy in kJ/mol
ozone → NCC1COOO1   12 ± 2   -242 ± 2
phosphaethene → N/C=C/CCP   87 ± 2   -126 ± 2
1,3-butadiene → NCC1CC=CCC1   99 ± 2   -184 ± 2
1-methoxybutadiene → CO[C@@H]1C=CCC[C@@H]1CN   101 ± 3   -166 ± 3
pyrrole → NC[C@@H]1C[C@@H]2C=C[C@H]1N2   120 ± 3   -19 ± 3
phenol → C[C@@H](CN)[C@@H]1C=CC=CC1=O   139 ± 3   -36 ± 3
hydroxylamine → CC(CN)NO   181 ± 2   -104 ± 2
water → CC(O)CN   217 ± 1   -78 ± 1